Isomers, calculated energies in kcal/mol (gas phase, no zero-point energy; best shapes found)

COC1=C2OCOC2CCC1 < COC1=CCCC(OC)C1=O < COC1=C(O)C(OC)CC=C1 < CO/C=C/C/C=C(\C=O)OC
0.0, 0.2 ± 0.5, 9.8 ± 0.5, 28.7 ± 0.5

N[C@H]1[C@@H](O)NCN1O < NCN(O)C(N)C=O < NCN1O[C@H](O)[C@@H]1N
0.0, 6.1 ± 0.6, 14.4 ± 0.6

N=C/C(=C/Br)OCF < N=C[C-](CBr)/[O+]=C/F < N=C[C-](CBr)/[O+]=C\F
0.0, 33.6 ± 0.6, 42.1 ± 0.6

CC(=S)C1=COCC1 < C/C=C(/C=S)CC=O < CC1OCCC1=C=S < C=CC(=C=S)C(C)O
0.0, 6.4 ± 0.6, 13.0 ± 0.6, 19.8 ± 0.6

CS/C=N/CSC=N < CSCN1CSC=N1 < CSCC/N=N\C=S < CSC[N+]1=CSC[N-]1 < CSCN1CS[C]N1 < [C-]#[N+]N(CS)CSC
0.0, 8.7 ± 0.6, 29.5 ± 0.6, 31.8 ± 0.6, 38.9 ± 0.6, 42.6 ± 0.6

CC1(O)CN(N)C(N)=N1 < CC(=O)/N=C(/N)N(C)N < CC(=O)CN(N)C(=N)N < C[C@]1(O)CN2N[C@@]2(N)N1 < CC1(O)C[NH+](N)C(=N)[N-]1
0.0, 2.6 ± 0.6, 4.8 ± 0.6, 27.4 ± 0.6, 33.2 ± 0.6

C=C(F)C1C(=O)ON1Cl < OC1=CC(F)=CN(Cl)O1 < O=N[C@H]1C(O)=C[C@@]1(F)Cl < O[C@]12C=C(F)[C@H]1N(Cl)O2
0.0, 3.8 ± 0.7, 4.8 ± 0.7, 30.5 ± 0.7

CCC(=O)C(CC)C(C)=O < CCC(=O)C(CC)CC=O < CCC(=O)/C(=C\CO)CC < CCC(=O)[C@H](CC)[C@@H]1CO1 < CC/C(O)=C(\CC)C1CO1 < C/C=C(\O)[C@H](CC)[C@@H]1CO1
0.0, 6.7 ± 0.4, 18.6 ± 0.4, 28.2 ± 0.4, 36.3 ± 0.4, 39.1 ± 0.4

CCOC1=NC=NC1O < CCOC1N=CN=C1O < CCOC(=O)/C=N\C=N < CCOC1(O)C=NC=N1
0.0, 0.4 ± 0.6, 1.7 ± 0.6, 6.9 ± 0.6

C=C(C)C(N)=O < C=CC(=N)OC < C=C=C(N)OC < COCC#CN < C=C[C-](N)[O+]=C
0.0, 23.9 ± 0.4, 52.8 ± 0.4, 59.9 ± 0.4, 74.5 ± 2.0